Loss of hydrogen bromide: 12 computed examples (electronic energies, gas phase; products apart; closed-shell steps only; machine-learned potential, ±0.03 eV)

barrier, reaction energy in eV
CO[C@@H](C)[C@]1(Br)CO1 → Br.CO/C(C)=C1\CO1: 2.26, 1.25
CCC(Br)CC(C)(N)N → Br.CC/C=C\C(C)(N)N: 2.61, 1.08
CCC1=C(C)C(Br)(OCS)C1 → Br.CCC1=C(C)C(OCS)=C1: 2.13, 2.42
C=C(CBr)CCCC → Br.C=C1CC(CC)C1: 3.36, 1.10
CO[C@@]1(Br)CC[C@H]1CO → Br.COC1=CCC1CO: 1.53, 1.07
O=C1[C@H](O)C(=O)[C@]1(O)Br → Br.O=C1C(=O)C(O)C1=O: 1.91, 0.72
C[C@@]12C[C@@H]1O[C@@H](F)[C@]2(O)Br → Br.C[C@@]12C[C@@H]1O[C@@H](F)C2=O: 1.20, 0.43
CON1CSNC1(Br)ON → Br.CON1CSN=C1ON: 0.68, 0.19
O=C(Br)C1CO1 → Br.O=C=C1CO1: 2.34, 2.22
CC(Br)CSC(C)C → Br.C/C=C\SC(C)C: 2.27, 0.88
C[C@@]1(F)CC[C@H]1Br → Br.CC1(F)C=CC1: 2.83, 1.21
C=C(CBr)CCCC → Br.C=C1CCC(C)C1: 2.77, 0.17